[R]CC(=O)F with dimethylborane: calculated barriers against R (gas phase, no zero-point energy; reactants and products apart; lowest routes found; ±0.6 kcal/mol)

R = formyl: CBC.O=CCC(=O)F → CB(C)F.O=CCC=O

| R | barrier relative to R = H (kcal/mol) | reaction energy (kcal/mol) |
|---|---|---|
| methoxy | 0.1 | -36.5 |
| 2-hydroxyethyl | 1.9 | -35.9 |
| fluoro | 1.9 | -38.1 |
| silyl | -0.3 | -36.2 |
| mercapto | 2.7 | -38.5 |
| formyl | 1.3 | -36.7 |
| trifluoromethoxy | 1.8 | -38.7 |
| acetyl | 0.9 | -37.1 |
| ethyl | -0.4 | -35.4 |
| H | 0.0 | -35.6 |
(R = H: 14.2 kcal/mol)